Calculated relative energies of isomers, kcal/mol (gas phase, no zero-point energy; best shapes found; ±0.6 kcal/mol)

CC(=O)[C@H](C)[C@@H](N)CN  0.0
C=C(O)[C@H](C)[C@@H](N)CN  8.1
C[C@H]1[C@H](O)CN[C@H]1CN  8.1
C[C@@H]1[C@H](CN)N[C@@]1(C)O  15.3

---

CP(=N)=NCC#CC#CN  0.0
CP1NN1CC#CC=C=N  18.6
CP1NN1CC=C=C=C=N  25.5
CP1NN1CC#CC#CN  26.3

---

C=NC(C)(C)Br  0.0
C=NCC(C)Br  5.2
CN1CC1(C)Br  20.0
C[C@H]1[C@@H](Br)N1C  20.3

---

O=C/C=C1/CNOC1  0.0
O=C/C=C1\CNOC1  0.9
OC=C=C1CNOC1  24.8
CNOCC#CC=O  35.3
CONCC#CC=O  36.3